Computed reactions, easiest found (gas phase, no zero-point energy; products apart; from a machine-learned potential, ±0.04 eV)

product, barrier, reaction energy (eV)

Start: COCCCC(Cl)Oc1ccccc1
COCC/C=C\Oc1ccccc1.Cl	2.07	0.90
C=CCC(Cl)Oc1ccccc1.CO	3.07	0.72